Computed reactions, easiest found (electronic energies, gas phase; relative to separate molecules; products apart, ions in contact; closed-shell steps only; from a machine-learned potential)

product, reaction energy, barrier (kcal/mol)

**C/N=C(\OC)OC(C)(C)C**
C=C(C)C.CNC(=O)OC	-5.7 ± 0.7	36.3 ± 0.7
CN=C=O.COC(C)(C)C	3.1 ± 0.7	69.2 ± 0.7
C.C=NC(=O)OC(C)(C)C	-4.5 ± 0.7	71.3 ± 0.7  (loss of methane)
C/N=C/OC(C)(C)C.C=O	19.7 ± 0.7	90.5 ± 0.7  (loss of formaldehyde)

---

**CC12C=NC1=C(F)C2=O**
CC1=CN=C=C(F)C1=O	-30.9 ± 0.7	20.8 ± 0.7  (ring opening)
CC1=CN=C1C(F)=C=O	1.8 ± 0.7	21.8 ± 1.0  (ring opening)
CC(=C=O)/C=N\C#CF	-12.9 ± 0.7	44.1 ± 0.7

---

**CC(C)(C)/C(F)=C\O**
CC(C)(C)C(F)C=O	-11.4 ± 0.6	63.2 ± 0.6  ([1,3] hydrogen shift)
C.CC(C)=C(F)C=O	6.0 ± 0.6	65.2 ± 0.6  (loss of methane)
CC(C)(C)C#CO.F	29.7 ± 0.6	74.8 ± 0.6  (loss of hydrogen fluoride)
CC1(C)CC1(F)CO	4.8 ± 0.6	85.7 ± 2.1
CC1(C)CC1(F)C=O.[H][H]	29.4 ± 0.6	88.9 ± 0.6  (loss of hydrogen)
C=C(C)C.O/C=C/F	25.8 ± 0.6	109.4 ± 0.6
CC1(C)CC=C1F.O	15.3 ± 0.6	109.7 ± 0.6  (loss of water)

---

**C#N.OCC1CO1**
N#CC(CO)CO	-39.7 ± 0.5	52.3 ± 0.5
N=COCC1CO1	-11.4 ± 0.5	53.1 ± 0.5  (addition)
OCC1CN=CO1	-39.0 ± 0.5	59.4 ± 2.1
N#CCC(O)CO	-43.9 ± 0.5	60.8 ± 0.5

---

**C=CO.SC1CO1**
C=CO[SH+][CH-]CO	16.4 ± 0.5	33.1 ± 0.5
C[C@@H](O)S[C@@H]1CO1	-25.9 ± 0.5	33.7 ± 0.5  (addition)
C[C@@H](O)S[C@H]1CO1	-24.8 ± 0.5	40.7 ± 0.5  (addition)
OCCSC1CO1	-23.2 ± 0.5	49.9 ± 0.6  (addition)

---

**Br.CC(=O)CC1CO1**
C[C@@](O)(Br)C[C@@H]1CO1	-10.9 ± 0.6	15.8 ± 0.6  (addition)
CC(=O)CC1C[OH+]1.[Br-]	32.3 ± 0.6	40.6 ± 0.6  (hydrogen transfer between molecules)
C=O.CC(=O)CCBr	-12.0 ± 0.6	49.1 ± 0.6
CC(=O)Br.CC1CO1	-2.5 ± 0.6	49.3 ± 0.6
C.O=C(Br)CC1CO1	-2.8 ± 0.7	50.9 ± 0.6

---

**C=[N+]=[N-].SC1CO1**
C=NN=C.O=CS	-26.4 ± 0.5	35.0 ± 0.6

---

**CC[C@@H]1[C@@H](C)[C@H](C)N1C**
C/C=C/CC.C/C=N/C	14.9 ± 0.6	65.3 ± 2.1  (retro-[2+2] cycloaddition)